Addition: 7 computed examples (gas phase, electronic energies; relative to separate molecules; closed-shell steps only; from a machine-learned potential)

reaction energy, barrier in kcal/mol
CBC.COC(=O)OCO | COC(OCO)OB(C)C | -29.7 ± 0.7 | 14.5 ± 0.7
COC(=O)OCC#N.NO | COC(O)(NO)OCC#N | 2.5 ± 0.7 | 38.7 ± 0.7
C#N.C=CCCOC(=O)OC | C=NC/C=C/COC(=O)OC | -0.7 ± 0.8 | 43.4 ± 0.8
COC(=O)OCC(F)F.O | COC(O)(O)OCC(F)F | 5.0 ± 0.7 | 44.3 ± 0.7
C#CCCOC(=O)OC.C#N | C=NC=C=CCOC(=O)OC | -2.0 ± 0.8 | 44.4 ± 0.8
C=CC(=C)C.COC(=O)OC[SiH3] | C/C=C(/C)CCOC(=O)OC[SiH3] | -23.4 ± 0.8 | 58.4 ± 2.2
C=P.COC(=O)OCCC#N | CPCOC(=O)OCCC#N | -28.0 ± 0.8 | 72.0 ± 0.8